Lowest calculated barriers found (gas phase, electronic energies; reactants and products apart; from a machine-learned potential)

BrC1=CC1Br.CC(=O)N1C=N1
  CC1=NC=N[C@@]2(Br)[C@H](Br)[C@H]2O1   barrier 19.7 ± 2.2 kcal/mol, ΔE -87.0 ± 0.8 kcal/mol

---

C=C1C=C(F)C1C
  C=C=C/C(F)=C/C   barrier 38.8 ± 0.5 kcal/mol, ΔE 4.3 ± 0.5 kcal/mol
  C=C=C/C(F)=C\C   barrier 43.5 ± 0.5 kcal/mol, ΔE 3.9 ± 0.5 kcal/mol
  CC1=CC(F)=C1C   barrier 81.8 ± 0.5 kcal/mol, ΔE 31.7 ± 0.5 kcal/mol
  C=C1[C@@H]2[C@H](F)[C@@]12C   barrier 83.0 ± 2.1 kcal/mol, ΔE 23.1 ± 0.5 kcal/mol
  C#CC(C)C(=C)F   barrier 91.2 ± 2.1 kcal/mol, ΔE 7.1 ± 0.5 kcal/mol

---

C#C/C(CC=O)=C(/Br)CC
  C#CC(=C)C(Br)CC.[C-]#[O+]   barrier 47.1 ± 0.7 kcal/mol, ΔE 0.9 ± 0.7 kcal/mol
  CC[C@@]1(Br)C2=C=CO[C@@H]1C2   barrier 60.5 ± 0.7 kcal/mol, ΔE 49.2 ± 0.7 kcal/mol
  C=C=C(CC=O)C1(Br)CC1   barrier 65.6 ± 2.1 kcal/mol, ΔE 8.8 ± 0.7 kcal/mol
  Br.C#CC(=C=CC)CC=O   barrier 67.6 ± 0.7 kcal/mol, ΔE 33.7 ± 0.8 kcal/mol
  CC[C@@]1(Br)O[C@H]2C=C=C1C2   barrier 79.7 ± 0.7 kcal/mol, ΔE 57.3 ± 0.7 kcal/mol
  C#C[C@@]1(CC=O)CC[C@H]1Br   barrier 81.2 ± 2.1 kcal/mol, ΔE 6.8 ± 0.7 kcal/mol
  C=C(Br)C(=C=CC)CC=O   barrier 81.2 ± 0.7 kcal/mol, ΔE -0.6 ± 0.7 kcal/mol